Calculated relative energies of isomers, kcal/mol (gas phase, electronic energies; best shapes found; ±0.6 kcal/mol)

isomer,energy
C=C(SC)C(C)(C)O,0
CSC1(C)OC1(C)C,7
C/[S+]=C(/C)C(C)(C)[O-],55